Calculated reactions (gas phase, no zero-point energy; reactants and products apart; ±0.7 kcal/mol)

C(C1CN1)=[C:2]=[CH2:1].OC1[C:3](O)=N[CH2:4]1>>O[C@H]1[C@:3](O)([CH2:1]/[CH:2]=C\[C@H]2CN2)N=[CH:4]1
broken C4-H5; formed C1-C3, C2-H5
Ea = 42.8 kcal/mol, energy change -31.1 kcal/mol

C(C1CN1)=[C:2]=[CH2:1].OC1=NCC1[OH:3]>>OC1=NC[C@H]1[O:3][CH2:1]/[CH:2]=C/[C@H]1CN1
broken O3-H4; formed C1-O3, C2-H4
Ea = 56.3 kcal/mol, energy change -26.6 kcal/mol

C1[SiH2]C[CH:2]([PH2:3])[O:4]C1=[O:1]>>C([SiH2]C[CH:2]=[PH:3])C([OH:1])=[O:4]
broken C2-O4, P3-H5; formed O1-H5
Ea = 40.7 kcal/mol, energy change -0.6 kcal/mol

PC1C[SiH2:3][CH2:2]C(=[O:1])O1>>PC1C[SiH2:3][O:1]C(=[CH2:2])O1
broken C2-Si3; formed O1-Si3
Ea = 46.2 kcal/mol, energy change +0.6 kcal/mol

P[CH:3]1[CH2:2][SiH2]CC(=[O:1])[O:4]1>>P/[CH:3]=[CH:2]/[SiH2]CC([OH:1])=[O:4]
broken C2-H5, C3-O4; formed O1-H5
Ea = 58.3 kcal/mol, energy change +1.3 kcal/mol

O=[C:1]1[CH2:2][SiH2]CC(P)[O:3]1>>O=[C:1]=[CH:2][SiH2]CC(P)[OH:3]
broken C1-O3, C2-H4; formed O3-H4
Ea = 65.2 kcal/mol, energy change +20.8 kcal/mol

O=[C:1]1C[SiH2]C[CH:2](P)[O:3]1>>O=[CH:1]C[SiH2]C[C:2](P)=[O:3]
broken C1-O3, C2-H4; formed C1-H4
Ea = 66.7 kcal/mol, energy change +11.9 kcal/mol

O=C1C[SiH2][CH2:1][CH:2]([PH2:3])O1>>O=C(C[SiH2][CH3:1])O[CH:2]=[PH:3]
broken C1-C2, P3-H4; formed C1-H4
Ea = 89.3 kcal/mol, energy change +8.4 kcal/mol

CC(C)[C@H]1C=NC[C@@:1]1([CH3:2])[Br:3]>>CC(C)C1C=NC[C:1]1=[CH2:2].[BrH:3]
broken C1-Br3, C2-H4; formed Br3-H4
Ea = 47.0 kcal/mol, energy change +21.2 kcal/mol

CC(C)[C@H]1[CH:1]=[N:2][CH2:3][C@@:4]1(C)[Br:5]>>CC(C)[C@H]1[C@@H:1]([Br:5])[NH:2][CH:3]=[C:4]1C
broken C3-H6, C4-Br5; formed C1-Br5, N2-H6
Ea = 71.3 kcal/mol, energy change +1.1 kcal/mol

BC1C[C:1]1=[S:2].CC(F)[BH:3]N>>B[C@@H]1C[C@:1]1([SH:2])[B:3](N)[C@H](C)F
broken B3-H4; formed C1-B3, S2-H4
Ea = 33.7 kcal/mol, energy change -39.3 kcal/mol

C[Si@H](C(S)S)[C@H:1]1[NH:2][O:3][C:4]1=O>>C[SiH](C(S)S)[CH:1]=[NH:2].O=[C:4]=[O:3]
broken C1-C4, N2-O3
Ea = 31.0 kcal/mol, energy change -46.0 kcal/mol

C[Si@H](C(S)S)[C@H:1]1N[O:2][C:3]1=O>>C[SiH](C(S)S)[C:1](N[OH:2])=[C:3]=O
broken C1-H4, O2-C3; formed O2-H4
Ea = 80.4 kcal/mol, energy change +13.0 kcal/mol

C[Si@H](C(S)S)[C@H:1]1NOC1=[O:2]>>C[SiH](C(S)S)[C:1]1=C([OH:2])ON1
broken C1-H3; formed O2-H3
Ea = 86.2 kcal/mol, energy change +26.9 kcal/mol

C=C(C[CH:1]=[C:2]=O)C(C)C[NH2:3]>>C=C1C[CH2:1][C:2](=O)[NH:3]CC1C
broken N3-H4; formed C1-H4, C2-N3
Ea = 49.4 kcal/mol, energy change -37.7 kcal/mol

CC(F)[CH:2]=[CH2:1].N[C@@H]1O[C@@H]1[SH:3]>>C[C@H](F)[C@@H:2]([CH3:1])[S:3][C@H]1O[C@H]1N
broken S3-H4; formed C1-H4, C2-S3
Ea = 45.0 kcal/mol, energy change -26.4 kcal/mol

CC(F)[CH:2]=[CH2:1].N[C@@H]1O[C@@H]1[SH:3]>>C[C@H](F)[CH2:2][CH2:1][S:3][C@H]1O[C@H]1N
broken S3-H4; formed C1-S3, C2-H4
Ea = 50.3 kcal/mol, energy change -25.9 kcal/mol

C[C@H:1]1C=C[C@@H:2]1CN>>C/[CH:1]=C/C=[CH:2]/CN
broken C1-C2
Ea = 34.2 kcal/mol, energy change -12.4 kcal/mol

C[C@H:1]1C=C[C@@H:2]1CN>>C/[CH:1]=C\C=[CH:2]/CN
broken C1-C2
Ea = 41.7 kcal/mol, energy change -9.8 kcal/mol

C[C@H]1[CH:1]=C[C@@H:2]1[CH2:3][NH2:4]>>CC1[CH2:1]C=[CH:2]1.[CH2:3]=[NH:4]
broken C2-C3, N4-H5; formed C1-H5
Ea = 54.9 kcal/mol, energy change +23.2 kcal/mol

C[C@H]1C=[CH:1][C@@H:2]1[CH2:3][NH2:4]>>C[C@H]1C=[CH:1][CH2:3][C@@H:2]1[NH2:4]
broken C1-C2, C3-N4; formed C1-C3, C2-N4
Ea = 92.9 kcal/mol, energy change -25.9 kcal/mol